Lowest calculated barriers found (electronic energies, gas phase; reactants and products apart; closed-shell steps only)

Start: CSC(C)=C=C(O)OCO
- C=O.CS/C(C)=C/C(=O)O: barrier 0.87 ± 0.03 eV; reaction energy -1.11 ± 0.03 eV
- CC#CC(=O)OCO.CS: barrier 1.24 ± 0.03 eV; reaction energy 0.06 ± 0.03 eV
- C=S.CC#CC(O)OCO: barrier 2.07 ± 0.03 eV; reaction energy 1.37 ± 0.03 eV
- CSC(C)C#CO.O=CO: barrier 2.20 ± 0.03 eV; reaction energy 0.27 ± 0.03 eV
- C=O.CSC(C)=C=C(O)O: barrier 2.35 ± 0.03 eV; reaction energy 0.65 ± 0.03 eV


Start: C/C=N/CC(C)(C)NNC
- C=NCC.CNN=C(C)C: barrier 2.49 ± 0.03 eV; reaction energy 0.75 ± 0.03 eV
- C=C(C)NNC.C=NCC: barrier 2.92 ± 0.03 eV; reaction energy 1.24 ± 0.03 eV


Start: CC12NPCN1O2
- CC1=[N+]([O-])CPN1: barrier 1.30 ± 0.02 eV; reaction energy -0.10 ± 0.02 eV
- CC1(O)N=CPN1: barrier 1.84 ± 0.02 eV; reaction energy -1.78 ± 0.02 eV
- CC1=NPCN1O: barrier 2.56 ± 0.02 eV; reaction energy -0.27 ± 0.02 eV


Start: C=C1N=C=NCO1
- C=C=NC#N.C=O: barrier 0.72 ± 0.02 eV; reaction energy 0.03 ± 0.02 eV
- C=C=O.C=NC#N: barrier 1.00 ± 0.02 eV; reaction energy -0.62 ± 0.02 eV


Start: NCC1C=NC1.O=CCC(=S)Cl
- NC[C@@H]1C=N[C@H]1[C@@H](O)CC(=S)Cl: barrier 1.57 ± 0.04 eV; reaction energy -0.96 ± 0.04 eV


Start: C/C=C/C(O)(NC=S)OC
- C/C=C/C(=O)OC.N=CS: barrier 0.84 ± 0.03 eV; reaction energy 0.21 ± 0.03 eV
- CO/C(O)=C\C(C)SC=N: barrier 1.81 ± 0.03 eV; reaction energy 0.50 ± 0.03 eV
- C/C=C/C(=O)OC.NC=S: barrier 2.11 ± 0.03 eV; reaction energy -0.27 ± 0.03 eV
- C/C=C/C(O)=N\C=S.CO: barrier 2.21 ± 0.03 eV; reaction energy 0.79 ± 0.03 eV
- C/C=C/C(O)=N/C=S.CO: barrier 2.41 ± 0.03 eV; reaction energy 0.49 ± 0.03 eV
- C/C=C/C(=N/C=S)OC.O: barrier 2.57 ± 0.03 eV; reaction energy 0.70 ± 0.03 eV


Start: CNCN1[C@@H](Cl)C[C@]1(C)O
- C=CCl.CNC/N=C(/C)O: barrier 2.87 ± 0.09 eV; reaction energy 0.42 ± 0.03 eV
- CNCN(C(C)=O)C(C)Cl: barrier 3.56 ± 0.03 eV; reaction energy -0.95 ± 0.03 eV
- C.CNCN1C(=O)CC1Cl: barrier 3.65 ± 0.03 eV; reaction energy -0.15 ± 0.03 eV


Start: C/C=C(\[SiH3])C(CN)OC
- C=O.CC/C([SiH3])=C\CN: barrier 2.09 ± 0.03 eV; reaction energy 0.56 ± 0.03 eV
- C=O.CC/C([SiH3])=C/CN: barrier 2.12 ± 0.03 eV; reaction energy 0.56 ± 0.03 eV
- C=N.CC/C([SiH3])=C\OC: barrier 2.27 ± 0.03 eV; reaction energy 0.88 ± 0.03 eV
- C=N.CC/C([SiH3])=C/OC: barrier 2.29 ± 0.03 eV; reaction energy 0.93 ± 0.03 eV
- CC[C@@]1([SiH3])[C@H](N)[C@H]1OC: barrier 2.57 ± 0.03 eV; reaction energy 0.28 ± 0.03 eV
- C/C=C([SiH3])/C=C/N.CO: barrier 3.09 ± 0.03 eV; reaction energy 0.46 ± 0.03 eV
- CC[C@@]1([SiH3])NC[C@@H]1OC: barrier 3.50 ± 0.03 eV; reaction energy 0.43 ± 0.03 eV


Start: CCC[SiH2]CC(=S)C(=N)CC
- CCC[SiH2]/C=C(\S)C(=N)CC: barrier 2.38 ± 0.03 eV; reaction energy 0.12 ± 0.03 eV
- CCC[SiH2]CC1(S)N=C1CC: barrier 2.46 ± 0.09 eV; reaction energy 1.09 ± 0.03 eV
- C/C=C(\N)C(=S)C[SiH2]CCC: barrier 3.03 ± 0.03 eV; reaction energy -0.12 ± 0.03 eV
- CCC#N.CCC[SiH2]CC=S: barrier 3.06 ± 0.09 eV; reaction energy 0.46 ± 0.03 eV
- CCC#N.CCC[SiH2]C.[C-]#[S+]: barrier 3.92 ± 0.04 eV; reaction energy 2.06 ± 0.03 eV
- CC.CCC[SiH2]CC(=S)C#N: barrier 4.43 ± 0.03 eV; reaction energy 0.54 ± 0.03 eV


Start: C=C1NCN(N)C1(N)F
- C=C1NCN(N)C1=N.F: barrier 0.81 ± 0.03 eV; reaction energy 0.19 ± 0.03 eV
- CC1=NCN(N)C1(N)F: barrier 3.37 ± 0.03 eV; reaction energy -0.44 ± 0.03 eV
- C=C(NCNN)C(=N)F: barrier 3.39 ± 0.03 eV; reaction energy 0.38 ± 0.03 eV
- C=CNCN(N)C(=N)F: barrier 4.01 ± 0.03 eV; reaction energy 0.35 ± 0.03 eV


Start: FCC#CN=S.N/N=C(\O)S
- NN(C(O)=S)C(C#[N+][S-])CF: barrier 0.10 ± 0.09 eV; reaction energy -2.67 ± 0.09 eV
- N/N=C(\O)SSN=C=CCF: barrier 0.32 ± 0.09 eV; reaction energy -2.43 ± 0.09 eV


Start: COC1(O)CCC1=C=C=O
- COC(=O)CCC#CC=O: barrier 1.73 ± 0.02 eV; reaction energy -1.22 ± 0.02 eV
- CO.O=C=C=C1CCC1=O: barrier 1.94 ± 0.02 eV; reaction energy 0.49 ± 0.02 eV
- C=O.O=C=CC1=C(O)CC1: barrier 2.12 ± 0.02 eV; reaction energy 0.09 ± 0.02 eV
- CCC(=C=C=O)C(=O)OC: barrier 2.89 ± 0.02 eV; reaction energy -1.28 ± 0.02 eV